Calculated start, saddle point and product (gas phase, no zero-point energy; ±2 kJ/mol)

CC1=C2[C@H](C)N[C@H]2C1 → C=C(C)C1=CNC1C (ring opening)

Start (Å)
C -1.472 -1.952 -0.830
C -1.193 -0.602 -0.275
C -0.205 -0.092 0.500
C 1.298 0.043 0.376
C 2.080 0.330 1.635
N 0.998 1.332 -0.384
C -0.443 1.333 0.102
C -1.619 0.789 -0.760
H -1.367 -1.954 -1.917
H -0.790 -2.693 -0.415
H -2.492 -2.271 -0.609
H 1.790 -0.720 -0.231
H 3.070 0.707 1.385
H 1.568 1.083 2.233
H 2.187 -0.576 2.232
H 1.016 1.134 -1.381
H -0.637 2.155 0.784
H -2.612 1.169 -0.515
H -1.453 0.898 -1.835

Saddle point (Å), 99 kJ/mol above the start
C -1.721 -1.941 -0.207
C -1.217 -0.541 -0.305
C -0.131 0.094 0.240
C 1.388 0.223 0.140
C 2.246 0.036 1.368
N 1.134 1.695 -0.145
C -0.299 1.483 0.013
C -1.774 0.551 -1.091
H -1.793 -2.412 -1.187
H -1.074 -2.546 0.425
H -2.722 -1.955 0.230
H 1.792 -0.323 -0.715
H 3.257 0.401 1.188
H 1.822 0.589 2.204
H 2.301 -1.018 1.635
H 1.476 2.029 -1.036
H -0.907 2.220 0.514
H -2.846 0.725 -1.192
H -1.209 0.804 -1.981

Product (Å), -141 kJ/mol from the start
C -1.185 -1.736 -0.420
C -1.323 -0.244 -0.299
C -0.093 0.527 -0.346
C 1.363 0.216 -0.030
C 1.718 -0.299 1.343
N 1.620 1.692 -0.203
C 0.257 1.806 -0.599
C -2.521 0.346 -0.173
H -0.601 -2.005 -1.302
H -0.667 -2.149 0.447
H -2.161 -2.211 -0.490
H 1.858 -0.357 -0.816
H 2.795 -0.252 1.501
H 1.229 0.302 2.107
H 1.404 -1.338 1.457
H 2.306 1.926 -0.914
H -0.235 2.708 -0.933
H -3.433 -0.236 -0.193
H -2.609 1.417 -0.045

Changing bonds at start, saddle and product (Å; atoms numbered as listed): C7–C8 1.56, 2.06, 3.17


C/C(OC(O)F)=C(\F)Cl → CC(=O)C(F)Cl.O=CF

Start (Å)
C 0.021 -1.615 0.041
C 0.394 -0.264 0.551
O -0.573 0.713 0.622
C -1.259 0.947 -0.571
O -0.436 1.333 -1.585
F -2.136 1.929 -0.249
C 1.605 0.043 1.012
F 2.570 -0.875 1.078
Cl 2.081 1.568 1.596
H 0.823 -2.321 0.230
H -0.164 -1.590 -1.032
H -0.883 -1.963 0.540
H -1.820 0.080 -0.907
H 0.121 2.047 -1.256

Saddle point (Å), 142 kJ/mol above the start
C 0.127 -1.896 0.260
C 0.117 -0.424 0.506
O -1.004 0.183 0.597
C -1.250 1.393 -0.639
O -0.232 1.431 -1.377
F -1.500 2.461 0.121
C 1.286 0.348 0.350
F 2.437 -0.328 0.150
Cl 1.531 1.779 1.294
H 1.101 -2.335 0.448
H -0.161 -2.089 -0.774
H -0.627 -2.347 0.903
H -2.170 0.952 -1.004
H 0.691 0.903 -0.768

Product (Å), -55 kJ/mol from the start
C 0.323 -2.255 0.769
C -0.036 -0.913 0.214
O -1.162 -0.484 0.130
C -1.397 2.601 -0.739
O -0.447 2.590 -1.442
F -2.146 3.698 -0.581
C 1.120 -0.031 -0.254
F 2.160 -0.794 -0.686
Cl 1.642 0.926 1.144
H 1.110 -2.148 1.514
H 0.718 -2.883 -0.028
H -0.559 -2.712 1.206
H -1.789 1.775 -0.147
H 0.811 0.659 -1.032

Bond lengths, start to saddle to product (Å; atoms in order): O3–C4 1.40, 1.75, 3.21; O5–H14 0.96, 1.23, 2.34; C7–H14 3.37, 1.38, 1.09


CN1CCCPC1=O → CNCCCP=C=O

Start (Å)
C -0.590 2.210 0.791
N -0.400 0.825 0.401
C 0.979 0.396 0.212
C 1.139 -0.714 -0.810
C 0.495 -2.003 -0.331
P -1.309 -1.815 0.032
C -1.487 0.018 0.300
O -2.635 0.425 0.410
H -0.063 2.415 1.724
H -1.651 2.387 0.924
H -0.204 2.875 0.017
H 1.533 1.275 -0.119
H 1.417 0.085 1.168
H 2.208 -0.864 -0.981
H 0.695 -0.399 -1.757
H 0.606 -2.807 -1.059
H 0.981 -2.340 0.588
H -1.755 -1.716 -1.303

Saddle point (Å), 243 kJ/mol above the start
C -0.902 2.091 0.163
N -0.526 0.691 -0.017
C 0.925 0.431 0.080
C 1.256 -0.854 -0.664
C 0.414 -2.035 -0.199
P -1.460 -1.759 -0.158
C -1.299 -0.268 0.917
O -1.750 0.142 1.941
H -0.665 2.422 1.174
H -1.973 2.194 0.004
H -0.366 2.698 -0.563
H 1.449 1.279 -0.361
H 1.207 0.373 1.135
H 2.321 -1.065 -0.537
H 1.079 -0.687 -1.728
H 0.554 -2.876 -0.880
H 0.733 -2.377 0.786
H -1.045 -0.144 -0.886

Product (Å), 107 kJ/mol from the start
C -0.271 2.335 0.352
N -0.316 0.948 -0.077
C 1.006 0.393 -0.299
C 0.943 -1.036 -0.806
C 0.215 -1.996 0.138
P -1.624 -2.241 -0.167
C -2.202 -1.052 0.871
O -2.736 -0.300 1.565
H 0.181 2.390 1.342
H -1.283 2.727 0.423
H 0.313 2.979 -0.319
H 1.602 1.001 -0.997
H 1.534 0.411 0.660
H 1.970 -1.386 -0.938
H 0.477 -1.058 -1.794
H 0.607 -3.006 0.006
H 0.393 -1.726 1.178
H -0.857 0.872 -0.931

Bond lengths, start to saddle to product (Å; atoms in order): N2–C7 1.36, 1.54, 2.91; P6–H18 1.41, 1.82, 3.30; N2–H18 3.35, 1.31, 1.01